Calculated reactions, lowest barriers found (gas phase, no zero-point energy; reactants and products apart)

**C[C@@H](C=N)[C@@](C)(N)O**
* CC(=O)C(C)C=N.N, barrier 39.7 ± 0.6 kcal/mol, energy change 10.5 ± 0.6 kcal/mol
* CC(=N)C(C)C=N.O, barrier 55.5 ± 0.6 kcal/mol, energy change 14.9 ± 0.6 kcal/mol

---

**CC1O[SiH2]1.S=C1C=N1**
* C[C@@H]1O[SiH2]N2C(=S)[C@H]12, barrier 8.7 ± 0.6 kcal/mol, energy change -84.8 ± 0.6 kcal/mol

---

**COC/C(C)=C(/C)C(N)F**
* COC/C(C)=C(/C)C=N.F, barrier 38.3 ± 0.7 kcal/mol, energy change 11.2 ± 0.7 kcal/mol
* C=C(C)[C@@H](C)[C@H](N)F.C=O, barrier 48.5 ± 0.7 kcal/mol, energy change 6.7 ± 0.7 kcal/mol
* C=C(C)/C(C)=C(/N)F.CO, barrier 72.0 ± 0.7 kcal/mol, energy change 12.8 ± 0.7 kcal/mol
* C/C=C(/C)COC.N=CF, barrier 80.9 ± 2.1 kcal/mol, energy change 18.3 ± 0.7 kcal/mol

---

**N#CC(=O)C(=O)C(=O)S**
* N#CC(=O)C1(O)SC1=O, barrier 33.7 ± 0.6 kcal/mol, energy change 6.2 ± 0.6 kcal/mol
* N#CC(=O)C(=O)C(O)=S, barrier 34.5 ± 0.7 kcal/mol, energy change 0.8 ± 0.6 kcal/mol
* N#CC(O)=C=O.O=C=S, barrier 36.5 ± 2.1 kcal/mol, energy change 0.9 ± 0.6 kcal/mol
* N#CC(=[OH+])C(=O)C(=O)[S-], barrier 36.6 ± 2.1 kcal/mol, energy change 30.0 ± 2.1 kcal/mol
* N#CC(=O)C(=O)S.[C-]#[O+], barrier 46.9 ± 0.6 kcal/mol, energy change -4.8 ± 0.6 kcal/mol
* N#CC1(O)OC(=S)C1=O, barrier 49.7 ± 0.7 kcal/mol, energy change 12.4 ± 0.7 kcal/mol
* N=c1oc(=S)c(=O)c1=O, barrier 54.5 ± 0.7 kcal/mol, energy change 3.3 ± 0.6 kcal/mol